Calculated reactions, lowest barriers found (gas phase, electronic energies; reactants and products apart; closed-shell steps only)

CC(C)OCNO

| product | reaction energy (kcal/mol) | barrier (kcal/mol) | kind |
|---|---|---|---|
| CC(C)OC=N.O | -37.3 ± 0.5 | 62.2 ± 0.5 | loss of water |
| C=CC.OCNO | 15.7 ± 0.5 | 68.7 ± 0.5 | loss of propene |
| C=O.CC(C)NO | 13.5 ± 0.5 | 75.8 ± 0.5 | loss of formaldehyde |

O=C1C=C2N[C@H]2[C@H]1Br

| product | reaction energy (kcal/mol) | barrier (kcal/mol) | kind |
|---|---|---|---|
| O=C1C=[C-][NH+]=CC1Br | -1.3 ± 2.1 | 6.9 ± 0.6 | ring opening |

CN1C=CC1=O

| product | reaction energy (kcal/mol) | barrier (kcal/mol) | kind |
|---|---|---|---|
| C/N=C/C=C=O | -10.0 ± 0.4 | 10.9 ± 0.4 | ring opening |
| C#C.CN=C=O | 11.7 ± 0.5 | 57.2 ± 0.4 | retro-[2+2] cycloaddition |

C=P.Clc1ccc(C2CS2)cc1

| product | reaction energy (kcal/mol) | barrier (kcal/mol) | kind |
|---|---|---|---|
| Cl[C@@]12C=C[C@@]([C@H]3CS3)(C=C1)CP2 | -5.5 ± 0.8 | 20.1 ± 0.9 | [4+2] cycloaddition |
| P=C[C@H]1C=C([C@H]2CS2)CC=C1Cl | 7.7 ± 0.8 | 54.5 ± 0.9 | addition |

CC/C(P)=C(/S)N(C)C

| product | reaction energy (kcal/mol) | barrier (kcal/mol) | kind |
|---|---|---|---|
| CC/C(P)=C(/[S-])[NH+](C)C | 10.8 ± 0.6 | 24.1 ± 0.7 | [1,3] hydrogen shift |
| CCC(=P)C(=S)N(C)C.[H][H] | 14.3 ± 0.6 | 39.5 ± 0.6 | loss of hydrogen |
| CC/C(=C\N(C)C)[PH2]=S | -20.2 ± 0.6 | 44.6 ± 0.6 |  |

CN(CS)C(O)CNO

| product | reaction energy (kcal/mol) | barrier (kcal/mol) | kind |
|---|---|---|---|
| C[NH+](C[S-])C(O)CNO | 16.9 ± 0.6 | 32.5 ± 0.6 | [1,3] hydrogen shift |
| CNCS.O=CCNO | 14.9 ± 0.6 | 39.2 ± 0.6 |  |
| CN(CS)C(O)C=N.O | -26.0 ± 0.6 | 61.6 ± 0.7 | loss of water |

CCC1[C@H](C)C=C[C@H]1C

| product | reaction energy (kcal/mol) | barrier (kcal/mol) | kind |
|---|---|---|---|
| C/C=C\[C@@H]1[C@@H](C)[C@H]1CC | 22.1 ± 0.4 | 78.1 ± 2.0 | [1,3] shift of a group |

BC.c1coc(C2CS2)c1

| product | reaction energy (kcal/mol) | barrier (kcal/mol) | kind |
|---|---|---|---|
| CB[C@H]1C=C[C@H]([C@H]2CS2)O1 | -12.0 ± 0.7 | 24.6 ± 0.7 | addition |
| CB[C@]1([C@H]2CS2)C=CCO1 | -11.6 ± 0.7 | 27.5 ± 0.7 | addition |